Lowest calculated barriers found (gas phase, electronic energies; products apart; ±3 kJ/mol)

product, reaction energy, barrier (kJ/mol)

From CC/C=C(/F)C(C)(N)F
CC/C=C(/F)C(C)=N.F	49	166
CCC[C@@]1(F)N[C@@]1(C)F	39	309
C=C(F)/C(F)=C\CC.N	94	326
CC(=N)F.CC/C=C/F	66	391